Lowest calculated barriers found (gas phase, no zero-point energy; reactants and products apart; closed-shell steps only; ±3 kJ/mol)

Reactant: Cl.[N-]=[N+]=NC[N+](=O)[O-]
Product: N#N.O=[N+]([O-])CNCl
Barrier: 160 kJ/mol
Reaction energy: -175 kJ/mol

Reactant: C#N.[N-]=[N+]=NCC1CO1
Product: c1nnnn1CC1CO1
Barrier: 96 kJ/mol
Reaction energy: -128 kJ/mol

Reactant: C#N.[N-]=[N+]=NCC1CO1
Product: c1nnn(CC2CO2)n1
Barrier: 119 kJ/mol
Reaction energy: -136 kJ/mol

Reactant: C#N.[N-]=[N+]=NCC1CCC1
Product: [N-]=[N+](C=N)/N=C\C1CCC1
Barrier: 258 kJ/mol
Reaction energy: 113 kJ/mol

Reactant: C#N.N#CCCN=[N+]=[N-]
Product: N#CCCn1cnnn1
Barrier: 101 kJ/mol
Reaction energy: -121 kJ/mol

Reactant: C#N.N#CCCN=[N+]=[N-]
Product: N#CCCn1ncnn1
Barrier: 118 kJ/mol
Reaction energy: -135 kJ/mol

Reactant: C#N.[N-]=[N+]=NCC(N)=O
Product: NC(=O)Cn1ncnn1
Barrier: 115 kJ/mol
Reaction energy: -132 kJ/mol

Reactant: C#N.[N-]=[N+]=NCC(N)=O
Product: [N-]=[N+]=N/C=C(\N)OC=N
Barrier: 177 kJ/mol
Reaction energy: 54 kJ/mol

Reactant: C#N.[N-]=[N+]=NCC(N)=O
Product: [N-]=[N+]=NCC(=N)OC=N
Barrier: 197 kJ/mol
Reaction energy: 34 kJ/mol

Reactant: F.[N-]=[N+]=NCB(O)O
Product: OB(O)CF.[N-]=[N+]=N
Barrier: 297 kJ/mol
Reaction energy: 36 kJ/mol